Computed activation energies (electronic energies, gas phase; relative to separate molecules; closed-shell steps only; from a machine-learned potential)

Start: CCSC(C)CC(C)(C)N
- C/C=C/C(C)(C)N.CCS: activation energy 306 ± 9 kJ/mol
- CCSC(C)C=C(C)C.N: activation energy 309 ± 3 kJ/mol
- C=C(C)CC(C)SCC.N: activation energy 309 ± 3 kJ/mol
- C.CCSC(C)CC(C)=N: activation energy 353 ± 9 kJ/mol
- CC(C)=N.CCSC(C)C: activation energy 411 ± 3 kJ/mol

Start: CC(C)(Cl)CC1CCOC1
- C=C(C)CC1CCOC1.Cl: activation energy 204 ± 3 kJ/mol
- C=C(CCO)CC(C)(C)Cl: activation energy 345 ± 3 kJ/mol
- C=CC(CO)CC(C)(C)Cl: activation energy 354 ± 3 kJ/mol
- CC(CC=O)CC(C)(C)Cl: activation energy 364 ± 9 kJ/mol
- C=C(C)Cl.CC1CCOC1: activation energy 490 ± 3 kJ/mol

Start: CNC(C)C1=C(C)N1
- CN[C@@H](C)C1=N[C@@H]1C: activation energy 161 ± 2 kJ/mol
- C/C=C1N=C/1C.CN: activation energy 253 ± 9 kJ/mol
- C.CN/C=C1N=C/1C: activation energy 284 ± 9 kJ/mol
- C.CN/C=C1N=C\1C: activation energy 285 ± 9 kJ/mol

Start: CO[C@@]12O[C@@H](CC1(N)N)[C@@H]2C
- C/C=C(\OC)C(N)(N)CC=O: activation energy 181 ± 4 kJ/mol
- CO[C@@]12O[C@@H](CC1=N)[C@@H]2C.N: activation energy 243 ± 3 kJ/mol

Start: COCN(P)CN
- C=NCN.COP: activation energy 229 ± 2 kJ/mol
- C=N.COCNP: activation energy 271 ± 2 kJ/mol
- CN.COCN=P: activation energy 295 ± 2 kJ/mol
- C=O.CN(P)CN: activation energy 317 ± 2 kJ/mol

Start: CSC(N)C=O.N#C[C@]12C[C@H]1C2
- CS/C(N)=C/OC(=N)[C@]12C[C@H]1C2: activation energy 153 ± 4 kJ/mol
- CS[C@@H](C=O)NC(=N)[C@]12C[C@H]1C2: activation energy 247 ± 4 kJ/mol

Start: C=CP(N)CC(C)CCl
- C=CP(N)CC(=C)C.Cl: activation energy 258 ± 3 kJ/mol
- C=CP(N)CCC(C)Cl: activation energy 306 ± 3 kJ/mol
- C=C.CC(CCl)CP=N: activation energy 338 ± 3 kJ/mol
- C[C@@H](CCl)CP1N[C@H]1C: activation energy 340 ± 3 kJ/mol
- CC1(CCl)CCP(N)C1: activation energy 385 ± 3 kJ/mol
- C[C@@H]1C[C@@H](CCl)CP1N: activation energy 395 ± 3 kJ/mol
- C[C@@H]1P(N)C[C@]1(C)CCl: activation energy 398 ± 3 kJ/mol

Start: CCCC(=O)/N=C/CN
- CCCC(=O)NC1CN1: activation energy 256 ± 9 kJ/mol
- CC/C=C([O-])/[NH+]=C/CN: activation energy 266 ± 3 kJ/mol
- CCCC(=O)/N=[C-]/C[NH3+]: activation energy 269 ± 3 kJ/mol
- CC/C=C(O)/N=C/CN: activation energy 321 ± 3 kJ/mol